Computed activation energies (gas phase, no zero-point energy; relative to separate molecules; closed-shell steps only; from a machine-learned potential)

**C[C@@H](CN)[C@H](C)P**

| product | barrier (kJ/mol) |
|---|---|
| C=CC(C)CN.P | 290 ± 2 |
| C/C=C(/C)CN.P | 302 ± 9 |
| C=C(C)C(C)P.N | 313 ± 2 |
| CC=P.CCCN | 364 ± 2 |
| C.CC(C=P)CN | 370 ± 9 |

**CC1(N2CCO2)CCC1=N**

| product | barrier (kJ/mol) |
|---|---|
| C=NC1(C)CCC1=N.C=O | 156 ± 9 |
| C/C1=N\CCOC(=N)CC1 | 200 ± 9 |
| C1=NOC1.CC1=C(N)CC1 | 231 ± 3 |
| CC(CCC#N)N1CCO1 | 343 ± 3 |
| CC1(/N=C/CO)CCC1=N | 371 ± 3 |

**CC/C(C)=N/N.SC1=CCSC1**

| product | barrier (kJ/mol) |
|---|---|
| CC/C(C)=N/N[C@H]1CSC[C@@H]1S | 208 ± 4 |

**FC(CP)CS**

| product | barrier (kJ/mol) |
|---|---|
| F.P/C=C\CS | 251 ± 2 |
| F.PC/C=C/S | 256 ± 2 |
| C=CCS.FP | 258 ± 2 |
| FC(S)CCP | 408 ± 3 |

**CC1=NC(=C=S)C(C)(F)C1**

| product | barrier (kJ/mol) |
|---|---|
| CC1=CC(C)=NC1=C=S.F | 203 ± 3 |
| CC1=NC(C(F)=S)=C(C)C1 | 219 ± 3 |
| C=C1CC(C)=NC1=C=S.F | 224 ± 3 |
| CC1=N[C@]2(C=S)C[C@]2(F)C1 | 237 ± 9 |
| C=C1CC(C)(F)C(=C=S)N1 | 310 ± 3 |
| CC1=CC(C)(F)C(C=S)=N1 | 320 ± 3 |
| CC1=C[C@](C)(F)[C@H](C#[S+])[N-]1 | 324 ± 3 |

**CN1NC(N)CC1=S**

| product | barrier (kJ/mol) |
|---|---|
| CN1N=CCC1=S.N | 203 ± 2 |
| CN(N)C(=S)CC=N | 243 ± 3 |
| Cn1[nH]ccc1=S.N | 253 ± 3 |
| CN1NC(N)C=C1S | 274 ± 2 |

**CC1CC(NS)=C1ON**

| product | barrier (kJ/mol) |
|---|---|
| C=C(NS)/C(=C/C)ON | 151 ± 3 |
| C[C@H]1C/C(=[NH+]\[S-])[C@@H]1ON | 232 ± 3 |

**CCSC(Cl)(NO)OC**

| product | barrier (kJ/mol) |
|---|---|
| CCS/C(=[NH+]\O)OC.[Cl-] | 26 ± 3 |
| CCS.CO/C(Cl)=N/O | 212 ± 3 |
| CCSNC(O)(Cl)OC | 221 ± 3 |
| CC[SH+]/C(=N/O)OC.[Cl-] | 235 ± 3 |